Calculated reactions, lowest barriers found (electronic energies, gas phase; products apart; closed-shell steps only; from a machine-learned potential)

Reactant: N#C[C@](N)(C[C@@H]1CO1)c1ccc(F)cc1
Product: CC(=O)CC(N)(C#N)c1ccc(F)cc1
Reaction energy: -1.31 ± 0.05 eV
Barrier: 2.81 ± 0.10 eV

Reactant: OC1OC=NP1
Product: O=CP/N=C\O
Reaction energy: 0.08 ± 0.02 eV
Barrier: 1.46 ± 0.02 eV

Reactant: OC1OC=NP1
Product: O.c1npco1
Reaction energy: -0.07 ± 0.02 eV
Barrier: 2.17 ± 0.02 eV

Reactant: OC1OC=NP1
Product: O=CO/C=N\P
Reaction energy: 0.13 ± 0.02 eV
Barrier: 2.22 ± 0.02 eV

Reactant: OC1OC=NP1
Product: [C-]#[N+]PC(O)O
Reaction energy: 0.76 ± 0.02 eV
Barrier: 2.64 ± 0.02 eV

Reactant: CC#CC1(C)CCS1
Product: C=C(C#CC)CCS
Reaction energy: 0.00 ± 0.02 eV
Barrier: 1.86 ± 0.09 eV

Reactant: CC#CC1(C)CCS1
Product: C=C=C=C(C)CCS
Reaction energy: 0.43 ± 0.02 eV
Barrier: 2.32 ± 0.09 eV

Reactant: CC#CC1(C)CCS1
Product: C=C.CC#CC(C)=S
Reaction energy: 1.01 ± 0.02 eV
Barrier: 2.58 ± 0.09 eV

Reactant: CC#CC1(C)CCS1
Product: CC=C=C(C)CC=S
Reaction energy: 0.10 ± 0.02 eV
Barrier: 2.86 ± 0.09 eV